Easiest reactions found, calculated (gas phase, no zero-point energy; relative to separate molecules; products apart, ions in contact; closed-shell steps only)

From C#CC(=O)CN.SC1=CSC1

| product | barrier (kJ/mol) | reaction energy (kJ/mol) | kind |
|---|---|---|---|
| NCC(=O)/C=C/C1SCC1=S | 81 ± 3 | -194 ± 3 | addition |
| NCC(O)=C=CSC1=CSC1 | 117 ± 3 | -64 ± 3 | addition |

From C#C/C(S)=C/C(C)=S

| product | barrier (kJ/mol) | reaction energy (kJ/mol) | kind |
|---|---|---|---|
| C#CC(=S)/C=C(\C)S | 196 ± 2 | 17 ± 2 | [1,5] hydrogen shift |
| C#C[C@H]1S[C@@H]1C(C)=S | 232 ± 9 | 20 ± 2 |  |
| C#CC(=S)CC(C)=S | 244 ± 2 | 22 ± 2 | [1,3] hydrogen shift |
| C=C=C(S)C1SC1=C | 361 ± 2 | 58 ± 2 |  |

From FC1(N=C=S)CCN1

| product | barrier (kJ/mol) | reaction energy (kJ/mol) | kind |
|---|---|---|---|
| FC1=CCN1.N#CS | 174 ± 3 | 171 ± 2 |  |
| F.S=C=NC1=NCC1 | 188 ± 2 | 53 ± 2 | loss of hydrogen fluoride |
| N=CC/C(F)=N\C=S | 229 ± 3 | 30 ± 2 |  |
| C=C(F)N=C=S.C=N | 273 ± 9 | 98 ± 2 | retro-[2+2] cycloaddition |
| FC1=NC(=S)CCN1 | 291 ± 2 | -72 ± 2 | [1,3] shift of a group |

From C=NC(CO)(CP)SC(C)C

| product | barrier (kJ/mol) | reaction energy (kJ/mol) | kind |
|---|---|---|---|
| C=CC.C=NC(S)(CO)CP | 294 ± 3 | 90 ± 3 | loss of propene |

From C=C1N=C=C(C)O1

| product | barrier (kJ/mol) | reaction energy (kJ/mol) | kind |
|---|---|---|---|
| C=[C-]/[O+]=C(/C)C#N | 130 ± 9 | 45 ± 9 | ring opening |
| C=C1[C]N=C(C)O1 | 297 ± 9 | -50 ± 9 | [1,6] hydrogen shift |

From CC1(C=C=C=S)NP1

| product | barrier (kJ/mol) | reaction energy (kJ/mol) | kind |
|---|---|---|---|
| C/C(=C/C#C[S-])[NH+]=P | 81 ± 9 | -27 ± 9 | ring opening |
| C[C@]12NP1[C@@H]2C=C=S | 228 ± 3 | -19 ± 2 |  |
| CC1(C=C=C[S-])[N+]#[PH]1 | 261 ± 9 | 210 ± 9 | [1,5] hydrogen shift |

From CNCC(N)=O.SC=C=CCl

| product | barrier (kJ/mol) | reaction energy (kJ/mol) | kind |
|---|---|---|---|
| CN/C=C(\N)[O-].[SH+]=C/C=C\Cl | 157 ± 9 | 80 ± 9 | hydrogen transfer between molecules |
| CNCC(=N)OC(Cl)/C=C\S | 208 ± 3 | -73 ± 3 | addition |

From FC1=C(Br)C=CC1

| product | barrier (kJ/mol) | reaction energy (kJ/mol) | kind |
|---|---|---|---|
| FC1=CCC=C1Br | 132 ± 2 | -5 ± 2 | [1,5] hydrogen shift |
| FC1C=CC=C1Br | 149 ± 2 | 15 ± 2 | [1,5] hydrogen shift |
| FC1=C=CC(Br)C1 | 356 ± 9 | 248 ± 2 | [1,3] shift of a group |